Calculated reactions, lowest barriers found (electronic energies, gas phase; products apart; closed-shell steps only; from a machine-learned potential)

Start: C[C@@H]1SSCN(C)[C@H]1C
1. C[C@H](S)[C@H](C)N(C)C=S; reaction energy 3 ± 1 kcal/mol, barrier 68 ± 2 kcal/mol
2. C=CC(C)SSCNC; reaction energy 17 ± 1 kcal/mol, barrier 74 ± 1 kcal/mol
3. [CH2-][S+]1SC(C)C(C)N1C; reaction energy 46 ± 1 kcal/mol, barrier 83 ± 2 kcal/mol

* * *

Start: C/N=C(\C)OC(N)(F)OC
1. CNC(C)=O.COC(=N)F; reaction energy -4 ± 1 kcal/mol, barrier 24 ± 1 kcal/mol
2. C/N=C(\C)OC(=N)OC.F; reaction energy 11 ± 1 kcal/mol, barrier 34 ± 1 kcal/mol
3. C/N=C(\C)OC.NC(=O)F; reaction energy -8 ± 1 kcal/mol, barrier 55 ± 1 kcal/mol
4. C/N=C(\C)OC(=N)F.CO; reaction energy 21 ± 1 kcal/mol, barrier 64 ± 1 kcal/mol
5. CN[C@@]1(C)CO[C@@](N)(F)O1; reaction energy -14 ± 1 kcal/mol, barrier 78 ± 1 kcal/mol

* * *

Start: CCC(C=O)(CN)OC
1. C=N.CC/C(=C/O)OC; reaction energy 28 ± 1 kcal/mol, barrier 41 ± 1 kcal/mol
2. C=O.CC/C(=C\O)CN; reaction energy 19 ± 1 kcal/mol, barrier 58 ± 1 kcal/mol
3. C=C.CO/C(=C\O)CN; reaction energy 32 ± 1 kcal/mol, barrier 61 ± 1 kcal/mol
4. C/C=C(/C=O)CN.CO; reaction energy 11 ± 1 kcal/mol, barrier 67 ± 1 kcal/mol
5. CCC(=C=O)CN.CO; reaction energy 17 ± 1 kcal/mol, barrier 81 ± 1 kcal/mol
6. CC[C@@]1(OC)CN[C@@H]1O; reaction energy 9 ± 1 kcal/mol, barrier 84 ± 1 kcal/mol

* * *

Start: C[C@]1(O)O[C@H](CN)C[C@@]1(C)S
1. CC(=O)[C@](C)(S)C[C@H](O)CN; reaction energy 5 ± 1 kcal/mol, barrier 44 ± 1 kcal/mol
2. CC(=S)[C@@](C)(O)O[C@@H](C)CN; reaction energy 16 ± 1 kcal/mol, barrier 73 ± 1 kcal/mol